Isomers by computed energy, kcal/mol (electronic energies, gas phase; best shapes found; ±0.6 kcal/mol)

O=C[C@@]12C=NC[C@@H]1C2 < C1=NCC2COC=C12 < C1=NC=C2COCC12 < C1=N[C@@H]2[C@@H]3OC[C@H]1[C@H]23
0.0, 1.7, 5.8, 11.3

C=CC(=N)C(Cl)(CC)CC < CCC(Cl)(CC)C1=CCN1 < CCC(Cl)(CC)C1=[NH+][CH-]C1 < CC[C@@]1(Cl)CC[C@@]12[CH-]C[NH2+]2
0.0, 15.2, 46.1, 78.6